Computed reactions, easiest found (gas phase, electronic energies; reactants and products apart; closed-shell steps only; from a machine-learned potential, ±0.6 kcal/mol)

Reactions of C[C@@](N)(CCF)[C@@](C)(N)F
→ CC(=N)C(C)(N)CCF.F: activation energy 35.6 kcal/mol, energy change 17.4 kcal/mol  (loss of hydrogen fluoride)
→ CC(=N)C(C)(N)F.CCF: activation energy 103.0 kcal/mol, energy change 16.7 kcal/mol

Reactions of O/C(F)=C1/CNOC1
→ C=C(CNO)C(=O)F: activation energy 42.5 kcal/mol, energy change -16.6 kcal/mol
→ O=C(F)C1=CONC1.[H][H]: activation energy 47.5 kcal/mol, energy change 4.9 kcal/mol  (loss of hydrogen)
→ F.O=C=C1CNOC1: activation energy 49.1 kcal/mol, energy change 10.2 kcal/mol  (loss of hydrogen fluoride)
→ O=C(F)C1CNOC1: activation energy 56.0 kcal/mol, energy change -24.0 kcal/mol  ([1,3] hydrogen shift)

Reactions of CC1=CC(F)C1.Cc1cccp1C
→ C=C1C[C@H](F)[C@H]1[C@H]1C=CP(C)[C@@H]1C: activation energy 39.3 kcal/mol, energy change -16.3 kcal/mol  (addition)
→ C=C1C[C@H](F)[C@H]1[C@@H]1CC=C(C)P1C: activation energy 40.7 kcal/mol, energy change -19.3 kcal/mol  (addition)